Calculated start, saddle point and product (gas phase, electronic energies; from a machine-learned potential, ±3 kJ/mol)

C[C@H]1C(=O)[C@@H](N=N)C[C@@H]1O → C[C@H]1C(O)=CC[C@@H]1O.N#N (loss of nitrogen)

20
reactant, positions in Å
C 1.3 0.2 -1.7
C 0.5 -0.5 -0.7
C 0.9 -0.3 0.7
O 2.0 -0.1 1.1
C -0.3 -0.2 1.6
N -0.5 1.3 2.1
N 0.4 1.9 2.5
C -1.5 -0.6 0.7
C -1.0 -0.2 -0.7
O -1.8 -0.8 -1.6
H 1.0 -0.1 -2.7
H 2.4 -0.1 -1.6
H 1.3 1.2 -1.6
H 0.5 -1.6 -0.8
H -0.2 -0.7 2.5
H 1.3 1.4 2.4
H -1.6 -1.7 0.7
H -2.4 -0.1 1.0
H -1.1 0.9 -0.8
H -1.6 -0.4 -2.5

20
transition state, 31 kJ/mol above the reactant
C 1.3 0.3 -1.6
C 0.5 -0.5 -0.6
C 0.8 -0.4 0.8
O 1.9 -0.0 1.3
C -0.4 -0.4 1.6
N -0.4 1.5 2.0
N 0.7 2.0 2.1
C -1.5 -0.7 0.7
C -1.0 -0.3 -0.6
O -1.8 -0.9 -1.6
H 1.0 0.1 -2.6
H 2.4 0.1 -1.5
H 1.2 1.4 -1.4
H 0.6 -1.6 -0.9
H -0.3 -0.7 2.7
H 1.5 1.3 1.8
H -1.8 -1.7 0.7
H -2.4 -0.1 1.0
H -1.2 0.8 -0.8
H -1.6 -0.5 -2.5

20
product, -202 kJ/mol relative to the reactant
C 1.0 0.6 -1.6
C 0.4 -0.5 -0.7
C 0.7 -0.3 0.8
O 2.0 0.1 1.1
C -0.3 -0.6 1.5
N 0.2 3.3 2.0
N 0.7 2.6 2.6
C -1.5 -1.1 0.7
C -1.1 -0.5 -0.7
O -1.6 -1.4 -1.7
H 0.8 0.5 -2.6
H 2.1 0.6 -1.5
H 0.7 1.6 -1.3
H 0.8 -1.5 -1.0
H -0.3 -0.6 2.6
H 2.0 0.1 2.1
H -1.6 -2.2 0.6
H -2.5 -0.7 1.0
H -1.5 0.5 -0.8
H -1.5 -0.9 -2.6

Bond lengths, start to saddle to product (Å; atoms in order): C5-N6 1.52, 1.88, 3.96; N7-H16 1.04, 1.13, 2.78; O4-H16 2.08, 1.46, 0.96


O=C1CC(CF)S1 → C=CCF.O=C=S (retro-[2+2] cycloaddition)

12
reactant, positions in Å
O 0.4 1.6 -2.5
C 0.3 1.2 -1.4
C 0.8 -0.1 -0.8
C 0.2 0.2 0.6
C -0.8 -0.7 1.2
F -1.8 -1.0 0.2
S -0.4 1.9 0.1
H 1.8 -0.3 -0.9
H 0.2 -1.0 -1.2
H 1.0 0.3 1.4
H -0.4 -1.7 1.4
H -1.3 -0.3 2.0

12
transition state, 210 kJ/mol above the reactant
O 0.2 1.6 -2.3
C 0.1 1.4 -1.2
C 0.8 -0.2 -0.7
C 0.4 -0.2 0.6
C -0.8 -0.9 1.1
F -1.6 -1.3 0.0
S -0.3 2.3 0.2
H 1.9 -0.1 -1.0
H 0.3 -0.9 -1.4
H 1.1 0.2 1.4
H -0.5 -1.8 1.6
H -1.4 -0.2 1.7

12
product, 0 kJ/mol relative to the reactant
O -1.2 1.2 -2.3
C -1.5 1.7 -1.3
C 1.4 -0.4 -0.6
C 1.0 -0.4 0.7
C -0.3 -0.8 1.1
F -1.2 -1.0 0.0
S -1.9 2.4 -0.0
H 2.4 -0.1 -0.9
H 0.7 -0.7 -1.4
H 1.7 -0.2 1.4
H -0.3 -1.7 1.7
H -0.8 0.0 1.7

Changing bonds at start, saddle and product (Å; atoms numbered as listed): C2-C3 1.52, 1.85, 3.64; C4-S7 1.84, 2.62, 4.13